[1,5] hydrogen shift: 6 computed examples (gas phase, no zero-point energy; closed-shell steps only; machine-learned potential, ±0.7 kcal/mol)

barrier, reaction energy in kcal/mol
COC(=S)C(=C(C)C)C(C)N | C=C(C)/C(=C(\S)OC)C(C)N | 38.9 | 17.5
CC1=NC(=O)N=CC1 | Cc1ccnc(O)n1 | 66.7 | -23.4
NC1=CC=C=CC(F)=C1N | NC1=C(N)C(F)C=C=C=C1 | 72.9 | 29.1
CCC1=CCNC(=O)C1=O | CCc1cc[nH]c(=O)c1O | 86.7 | -17.5
CC1=C2COCC2=NC1 | C=C1CNC2=C1COC2 | 86.9 | 9.2
C/C=C1/C=NNC1=O | CCC1=CN=NC1=O | 105.6 | 24.6